Computed reactions, easiest found (electronic energies, gas phase; relative to the pair in contact; products in contact)

reaction, reaction energy, barrier (kJ/mol)
CC(C)(C)C1CO1.C[O-]>>COCC([O-])C(C)(C)C  -92 ± 2  34 ± 2
CC(C)(C)C1CO1.C[O-]>>C=C([O-])C(C)(C)C.CO  -172 ± 2  172 ± 9
CC(C)(C)C1CO1.C[O-]>>CC(C)(C)/C=C/[O-].CO  -170 ± 2  182 ± 2
CC(C)(C)C1CO1.C[O-]>>CC(C)(C)/C=C\[O-].CO  -153 ± 2  203 ± 9
CC(C)(C)C1CO1.C[O-]>>COCO[CH-]C(C)(C)C  68 ± 2  267 ± 2